Calculated reaction path (gas phase, no zero-point energy; from a machine-learned potential, ±0.6 kcal/mol)

COC1COP1C → C=COC.CP=O (retro-[2+2] cycloaddition)

Start (Å)
C 1.9 -0.3 1.2
O 0.5 -0.3 1.0
C 0.1 0.8 0.2
C 0.3 0.6 -1.3
O -1.0 1.1 -1.7
P -1.7 1.0 -0.1
C -2.2 -0.7 0.0
H 2.3 0.6 1.7
H 2.1 -1.2 1.9
H 2.4 -0.5 0.3
H 0.6 1.7 0.6
H 0.4 -0.5 -1.6
H 1.1 1.2 -1.8
H -3.1 -0.9 -0.5
H -1.5 -1.4 -0.4
H -2.4 -0.9 1.1

Saddle point (Å), 46.4 kcal/mol above the start
C 1.9 -0.6 1.2
O 0.6 -0.5 0.8
C 0.4 0.7 0.1
C 0.5 0.8 -1.3
O -1.4 0.6 -2.0
P -1.6 1.0 -0.5
C -2.2 -0.5 0.2
H 2.2 0.2 1.9
H 2.0 -1.6 1.7
H 2.6 -0.6 0.4
H 0.6 1.6 0.7
H 0.8 -0.1 -1.8
H 0.7 1.8 -1.8
H -3.2 -0.6 -0.1
H -1.6 -1.4 -0.1
H -2.2 -0.5 1.3

Product (Å), 5.1 kcal/mol from the start
C 1.5 -1.0 1.5
O 1.2 -0.8 0.1
C 1.2 0.5 -0.3
C 0.8 0.9 -1.5
O -2.5 0.6 -2.2
P -2.0 1.2 -1.0
C -2.0 -0.1 0.3
H 0.8 -0.5 2.1
H 1.4 -2.1 1.7
H 2.5 -0.7 1.7
H 1.5 1.2 0.5
H 0.5 0.2 -2.2
H 0.9 1.9 -1.8
H -3.0 -0.4 0.5
H -1.4 -0.9 -0.0
H -1.5 0.3 1.2

Bond lengths, start to saddle to product (Å; atoms in order): C3–P6 1.87, 2.13, 3.39; C4–O5 1.44, 2.04, 3.41


C#C[C@@](C)(SC)[C@@H](C)N → C=C=C(C)C(C)N.C=S

Start (Å)
C 0.2 0.9 -2.6
C -0.1 0.7 -1.4
C -0.4 0.4 -0.1
C -0.9 1.6 0.7
S -1.9 -0.7 -0.1
C -1.3 -2.1 -1.1
C 0.8 -0.3 0.7
C 2.0 0.6 0.7
N 0.5 -0.7 2.0
H 0.5 1.2 -3.6
H -1.8 2.1 0.1
H -0.1 2.4 0.7
H -1.2 1.4 1.7
H -0.5 -2.6 -0.7
H -2.2 -2.7 -1.3
H -1.0 -1.7 -2.1
H 1.0 -1.2 0.1
H 1.8 1.5 1.4
H 2.8 0.1 1.1
H 2.2 1.0 -0.3
H -0.4 -1.2 2.0
H 0.4 0.0 2.6

Saddle point (Å), 41.8 kcal/mol above the start
C -0.1 -0.1 -2.5
C 0.1 0.4 -1.4
C -0.1 0.4 -0.0
C -1.0 1.5 0.6
S -1.6 -1.3 0.1
C -1.7 -2.0 -1.5
C 1.0 -0.1 0.9
C 2.2 0.9 0.9
N 0.7 -0.5 2.2
H 0.2 -0.0 -3.5
H -1.8 1.8 -0.1
H -0.4 2.4 0.8
H -1.4 1.2 1.5
H -1.1 -2.9 -1.6
H -2.6 -1.9 -2.0
H -0.9 -1.1 -2.2
H 1.4 -1.0 0.3
H 1.8 1.8 1.4
H 3.0 0.5 1.5
H 2.5 1.2 -0.1
H -0.1 -1.2 2.2
H 0.4 0.3 2.7

Product (Å), 21.8 kcal/mol from the start
C -0.3 -0.2 -2.6
C -0.1 0.3 -1.4
C 0.1 0.7 -0.2
C -0.7 1.8 0.5
S -2.3 -1.6 0.3
C -2.4 -2.7 -0.8
C 1.3 0.1 0.7
C 2.3 1.2 1.0
N 0.9 -0.6 1.9
H 0.2 0.3 -3.4
H -1.5 2.1 -0.2
H -0.1 2.6 0.8
H -1.2 1.4 1.4
H -1.8 -3.6 -0.8
H -3.1 -2.7 -1.6
H -1.0 -1.0 -2.7
H 1.8 -0.6 0.0
H 1.9 1.9 1.7
H 3.2 0.7 1.5
H 2.7 1.7 0.1
H 0.1 -1.2 1.7
H 0.5 0.1 2.5

Bond lengths, start to saddle to product (Å; atoms in order): C3–S5 1.84, 2.31, 3.39; C6–H16 1.09, 1.46, 2.96; C1–H16 2.94, 1.26, 1.08


C#C[SiH](C)NCC#N → C#C[Si-](C)[NH+]=C.C#N (loss of hydrogen cyanide)

Start (Å)
C 2.1 -1.3 -1.7
C 1.1 -0.7 -1.3
Si -0.4 0.1 -0.7
C -0.6 1.8 -1.5
N -0.2 0.4 1.0
C 0.0 -0.7 2.0
C -1.2 -1.5 2.2
N -2.1 -2.1 2.3
H 3.0 -1.8 -2.1
H -1.5 -0.8 -0.9
H 0.3 2.4 -1.3
H -1.5 2.3 -1.1
H -0.7 1.7 -2.6
H 0.2 1.3 1.3
H 0.8 -1.3 1.6
H 0.3 -0.2 2.9

Saddle point (Å), 65.8 kcal/mol above the start
C 1.9 -1.2 -1.8
C 1.1 -0.5 -1.3
Si -0.3 0.4 -0.6
C -0.4 2.2 -1.3
N -0.0 0.5 1.1
C 0.2 -0.6 1.8
C -1.3 -1.9 1.1
N -1.8 -2.8 1.6
H 2.7 -1.8 -2.2
H -1.4 -1.1 0.2
H 0.6 2.6 -1.2
H -1.1 2.8 -0.8
H -0.7 2.1 -2.3
H -0.6 1.2 1.6
H 1.0 -1.3 1.4
H -0.0 -0.6 2.9

Product (Å), 53.8 kcal/mol from the start
C 1.8 -1.2 -1.5
C 0.9 -0.5 -1.2
Si -0.6 0.5 -0.7
C -0.1 2.3 -1.1
N -0.3 0.5 1.1
C 0.4 -0.3 1.8
C -1.8 -2.4 0.4
N -1.3 -2.7 1.4
H 2.6 -1.9 -1.9
H -2.2 -2.2 -0.5
H 0.9 2.5 -0.7
H -0.8 3.0 -0.6
H -0.1 2.5 -2.2
H -0.8 1.2 1.6
H 1.0 -1.1 1.3
H 0.3 -0.4 2.9

Bond lengths, start to saddle to product (Å; atoms in order): Si3–H10 1.47, 2.02, 3.11; C6–C7 1.47, 2.10, 3.32; C7–H10 3.18, 1.18, 1.07